Calculated reaction energies (gas phase, no zero-point energy; products apart; from a machine-learned potential, ±0.6 kcal/mol)

reactant: CCC(O)(O)N(C)C
product: CCC(=O)O.CNC
reaction energy: -1 kcal/mol

reactant: CCC(O)(O)N(C)C
product: CCC(=O)N(C)C.O
reaction energy: -6 kcal/mol

reactant: CCC(O)(O)N(C)C
product: CC.CN(C)C(=O)O
reaction energy: -12 kcal/mol

reactant: CCC(O)(O)N(C)C
product: C[CH-]C(O)(O)[NH+](C)C
reaction energy: 64 kcal/mol

reactant: Nc1ccc(CC(N)(O)O)cc1
product: NC(=O)Cc1ccc(N)cc1.O
reaction energy: -3 kcal/mol

reactant: Nc1ccc(CC(N)(O)O)cc1
product: N.Nc1ccc(CC(=O)O)cc1
reaction energy: -1 kcal/mol

reactant: Nc1ccc(CC(N)(O)O)cc1
product: C=C1C=CC(N)=CC1.NC(=O)O
reaction energy: 24 kcal/mol

reactant: Nc1ccc(CC(N)(O)O)cc1
product: C=C1C=CC(N)=CC1.N=C(O)O
reaction energy: 42 kcal/mol

reactant: Nc1ccc(CC(N)(O)O)cc1
product: Cc1ccc(N)cc1.NC(=O)O
reaction energy: -8 kcal/mol

reactant: Nc1ccc(CC(N)(O)O)cc1
product: N=C1C=CC(CC(N)(O)O)=CC1
reaction energy: 27 kcal/mol

reactant: OCC(O)(O)CCl
product: O.O=C(CO)CCl
reaction energy: 12 kcal/mol

reactant: OCC(O)(O)CCl
product: Cl.O=C(CO)CO
reaction energy: 15 kcal/mol

reactant: OCC(O)(O)CCl
product: O.OC1(CCl)CO1
reaction energy: 29 kcal/mol

reactant: OCC(O)(O)CCl
product: O.OC/C(O)=C\Cl
reaction energy: 23 kcal/mol

reactant: OCC(O)(O)CCl
product: O.O/C=C(\O)CCl
reaction energy: 17 kcal/mol

reactant: OCC(O)(O)CCl
product: O.OC/C(O)=C/Cl
reaction energy: 20 kcal/mol

reactant: OCC(O)(O)CCl
product: Cl.OC1(O)COC1
reaction energy: 33 kcal/mol

reactant: OCC(O)(O)CCl
product: CCl.O=C(O)CO
reaction energy: 2 kcal/mol

reactant: OCC(O)(O)CCl
product: CO.O=C(O)CCl
reaction energy: 8 kcal/mol

reactant: CC(O)(O)CCO
product: CC(=O)CCO.O
reaction energy: 8 kcal/mol

reactant: CC(O)(O)CCO
product: C=C(O)CCO.O
reaction energy: 21 kcal/mol

reactant: CC(O)(O)CCO
product: C=C.CC(=O)O.O
reaction energy: 15 kcal/mol

reactant: CC(O)(O)CCO
product: C/C(O)=C\CO.O
reaction energy: 22 kcal/mol

reactant: CC(O)(O)CCO
product: C=CC(C)(O)O.O
reaction energy: 16 kcal/mol

reactant: CC(O)(O)CCO
product: CC1(O)CCO1.O
reaction energy: 23 kcal/mol

reactant: CC(O)(O)CCO
product: C.O=C(O)CCO
reaction energy: -3 kcal/mol

reactant: CC(O)(O)CCO
product: CC(=O)O.CCO
reaction energy: 1 kcal/mol

reactant: N#CCCC(O)(O)Cl
product: Cl.N#CCCC(=O)O
reaction energy: -6 kcal/mol

reactant: N#CCCC(O)(O)Cl
product: N#CCCC(=O)Cl.O
reaction energy: 4 kcal/mol

reactant: N#CCCC(O)(O)Cl
product: N=C(Cl)CCC(=O)O
reaction energy: -10 kcal/mol

reactant: N#CCCC(O)(O)Cl
product: N#CC/C=C(\O)Cl.O
reaction energy: 23 kcal/mol

reactant: CC(C)CC(O)(O)C(N)=O
product: CC(C)CC(=O)C(N)=O.O
reaction energy: 8 kcal/mol

reactant: CC(C)CC(O)(O)C(N)=O
product: CC(C)CC(O)(O)C(=N)O
reaction energy: 15 kcal/mol

reactant: CC(C)CC(O)(O)C(N)=O
product: C=C(C)C.NC(O)=C(O)O
reaction energy: 52 kcal/mol

reactant: CC(C)CC(O)(O)C(N)=O
product: CC(C)CC(=O)O.NC=O
reaction energy: 3 kcal/mol